[R]C(O)(CCC=C)OC (loss of methanol): calculated barriers against R (gas phase, electronic energies; lowest routes found; from a machine-learned potential)

R = 4-aminophenyl: C=CCCC(O)(OC)c1ccc(N)cc1 → C=CCCC(=O)c1ccc(N)cc1.CO

barrier, kJ/mol
C=CCCC(O)(OC)c1ccccc1 → C=CCCC(=O)c1ccccc1.CO: 196 ± 2
C=CCCC(O)(Br)OC → C=CCCC(=O)Br.CO: 181 ± 3
C=CCCC(O)(OC)Oc1ccccc1 → C=CCCC(=O)Oc1ccccc1.CO: 177 ± 3
C=CCCC(O)(OC)C(=C)C → C=CCCC(=O)C(=C)C.CO: 191 ± 2
C=CCCC(O)(OC)c1ccc(N)cc1 → C=CCCC(=O)c1ccc(N)cc1.CO: 174 ± 4
C=CCCC(O)(OC)N(C)C → C=CCCC(=O)N(C)C.CO: 133 ± 3
C=CCCC(O)OC → C=CCCC=O.CO: 195 ± 1